[R]CCC(=O)[O-] ([1,3] hydrogen shift): calculated barriers for 56 substituents R (electronic energies, gas phase; closed-shell steps only; lowest routes found; from a machine-learned potential)

R = methoxy: COCCC(=O)[O-] → COC/C=C(\[O-])O

barrier, kcal/mol
CC(=O)OCCC(=O)[O-] → CC(=O)OC/C=C(\[O-])O: 51.8 ± 0.4
O=C([O-])CCS → [O-]/C(O)=C\CS: 52.1 ± 0.4
CS(=O)(=O)CCC(=O)[O-] → CS(=O)(=O)C/C=C(\[O-])O: 52.5 ± 0.6
O=C([O-])CC[SiH3] → [O-]/C(O)=C\C[SiH3]: 52.6 ± 0.4
CC(C)(C)CCC(=O)[O-] → CC(C)(C)C/C=C(\[O-])O: 52.6 ± 0.4
O=C([O-])CCCCl → [O-]/C(O)=C\CCCl: 52.6 ± 0.5
O=C([O-])CC[N+](=O)[O-] → O=[N+]([O-])C/C=C(\[O-])O: 52.6 ± 0.6
O=CCCC(=O)[O-] → O=CC/C=C(\[O-])O: 52.7 ± 0.3
C=CCCC(=O)[O-] → C=CC/C=C(\[O-])O: 53.1 ± 0.3
CC(=O)CCC(=O)[O-] → CC(=O)C/C=C(\[O-])O: 53.4 ± 0.3
O=C([O-])CCCF → [O-]/C(O)=C\CCF: 53.5 ± 0.5
COCCC(=O)[O-] → COC/C=C(\[O-])O: 53.6 ± 0.3
CN(C)CCC(=O)[O-] → CN(C)C/C=C(\[O-])O: 53.6 ± 0.6
N#CCCC(=O)[O-] → N#CC/C=C(\[O-])O: 53.6 ± 0.5
N#Cc1ccc(CCC(=O)[O-])cc1 → N#Cc1ccc(C/C=C(\[O-])O)cc1: 53.6 ± 0.9
O=C([O-])CCC(F)(F)F → [O-]/C(O)=C\CC(F)(F)F: 53.7 ± 0.6
CP(C)CCC(=O)[O-] → CP(C)C/C=C(\[O-])O: 53.7 ± 0.6
O=C([O-])CCc1ccc(F)cc1 → [O-]/C(O)=C\Cc1ccc(F)cc1: 53.7 ± 0.8
COCCCC(=O)[O-] → COCC/C=C(\[O-])O: 53.8 ± 0.3
C#CCCCC(=O)[O-] → C#CCC/C=C(\[O-])O: 53.8 ± 0.3
O=C([O-])CCc1ccccc1 → [O-]/C(O)=C\Cc1ccccc1: 53.8 ± 0.5
CSCCC(=O)[O-] → CSC/C=C(\[O-])O: 53.9 ± 0.5
C[Si](C)(C)CCC(=O)[O-] → C[Si](C)(C)C/C=C(\[O-])O: 54.0 ± 0.6
N#CCCCC(=O)[O-] → N#CCC/C=C(\[O-])O: 54.0 ± 0.6
O=C([O-])CCc1ccncc1 → [O-]/C(O)=C\Cc1ccncc1: 54.0 ± 0.8
O=C([O-])CCc1cccs1 → [O-]/C(O)=C\Cc1cccs1: 54.0 ± 0.7
CCCCC(=O)[O-] → CCC/C=C(\[O-])O: 54.3 ± 0.3
CCCC(=O)[O-] → CC/C=C(\[O-])O: 54.3 ± 0.2
CC(C)CCC(=O)[O-] → CC(C)C/C=C(\[O-])O: 54.3 ± 0.3
NCCC(=O)[O-] → NC/C=C(\[O-])O: 54.4 ± 0.4
C=CCCCC(=O)[O-] → C=CCC/C=C(\[O-])O: 54.5 ± 0.3
Nc1ccc(CCC(=O)[O-])cc1 → Nc1ccc(C/C=C(\[O-])O)cc1: 54.5 ± 0.8
C#CCCC(=O)[O-] → C#CC/C=C(\[O-])O: 54.6 ± 0.3
O=C([O-])CCF → [O-]/C(O)=C\CF: 54.6 ± 0.4
Cc1ccc(CCC(=O)[O-])cc1 → Cc1ccc(C/C=C(\[O-])O)cc1: 54.6 ± 0.5
NCCCC(=O)[O-] → NCC/C=C(\[O-])O: 54.7 ± 0.5
C=C(C)CCC(=O)[O-] → C=C(C)C/C=C(\[O-])O: 54.7 ± 0.3
CC#CCCC(=O)[O-] → CC#CC/C=C(\[O-])O: 54.8 ± 0.4
NC(=O)CCC(=O)[O-] → NC(=O)C/C=C(\[O-])O: 54.8 ± 0.6
O=C([O-])CCc1ccco1 → [O-]/C(O)=C\Cc1ccco1: 54.8 ± 0.4
CCC(=O)[O-] → C/C=C(\[O-])O: 54.9 ± 0.2
O=C([O-])CCc1ccc(C(F)(F)F)cc1 → [O-]/C(O)=C\Cc1ccc(C(F)(F)F)cc1: 54.9 ± 1.1
COC(=O)CCC(=O)[O-] → COC(=O)C/C=C(\[O-])O: 55.0 ± 0.4
O=C([O-])CCC(F)F → [O-]/C(O)=C\CC(F)F: 55.0 ± 0.6
O=C([O-])CCc1ccc(Cl)cc1 → [O-]/C(O)=C\Cc1ccc(Cl)cc1: 55.0 ± 0.8
O=C([O-])CCC1CC1 → [O-]/C(O)=C\CC1CC1: 55.1 ± 0.3
CC(=O)CCCC(=O)[O-] → CC(=O)CC/C=C(\[O-])O: 55.2 ± 0.4
COc1ccc(CCC(=O)[O-])cc1 → COc1ccc(C/C=C(\[O-])O)cc1: 55.2 ± 0.5
O=C([O-])CCC1CO1 → [O-]/C(O)=C\CC1CO1: 55.3 ± 0.3
O=C([O-])CCOc1ccccc1 → [O-]/C(O)=C\COc1ccccc1: 55.4 ± 0.5
O=C([O-])CCCc1ccccc1 → [O-]/C(O)=C\CCc1ccccc1: 55.5 ± 0.5
O=C([O-])CCCO → [O-]/C(O)=C\CCO: 55.7 ± 0.3
O=C([O-])CCO → [O-]/C(O)=C\CO: 56.1 ± 0.2
O=C([O-])CCCCO → [O-]/C(O)=C\CCCO: 58.3 ± 0.4
O=C([O-])CCB(O)O → [O-]/C(O)=C\CB(O)O: 58.5 ± 0.6
CC(=O)NCCC(=O)[O-] → CC(=O)NC/C=C(\[O-])O: 58.7 ± 0.6